Isomers, calculated energies in kcal/mol (electronic energies, gas phase; best shapes found; ±0.6 kcal/mol)

CC(=O)C1CSCCO1 < CC(=O)/C=C/SCCO < C=C(O)C1CSCCO1 < C=CSCC(O)C(C)=O ≈ C/C(O)=C/CSCC=O < C=C(OCCS)C(C)=O < C=COC(CS)C(C)=O
0, 4, 5, 6, 6, 11, 13

CCOC(/C=C\O)=N\C < CCO/C(CC=O)=N\C < CCOC(/C=C/O)=N\C < CCOC1=CC(O)N1C
0, 6, 13, 28

C=C(C)/C(=C/F)POCC < CCOP1/C(=C/F)C1(C)C < CCOPC(C)=C=C(C)F < CCOPC(C)(C)C#CF < CCO[PH]12C(F)=C1C2(C)C
0, 3, 8, 30, 44

C[C@]12CN[C@](F)(C=N[SiH2]C1)S2 < C[C@@]1(C[SiH3])CN[C@](F)(C#N)S1 < CC(S)(C[SiH3])C/N=C(/F)C#N < C/C(=C\[SiH3])CNC(F)(S)C#N < CC(C=N)(C[SiH3])SC(F)=C=N < CC([S-])(C[SiH3])C/[NH+]=C(/F)C#N
0, 23, 34, 43, 63, 75

BN1CC(O)=C(O)N1 < BC1(O)CNNC1=O < BC1(O)CN(N)C1=O < B[C@@]1(O)CN2N[C@@]21O
0, 9, 24, 54

CNC(=S)OCC=O < C/C(=[NH+]/[S-])OCC=O < C/C(=[NH+]\[S-])OCC=O ≈ CC1(OCC=O)NS1 < C=C(NS)OCC=O < CC1(O/C=C/O)NS1
0, 24, 29, 29, 32, 43